Calculated relative energies of isomers, eV (gas phase, no zero-point energy; best shapes found; from a machine-learned potential, ±0.03 eV)

N=c1cc[nH]s1 < [NH-]c1c[nH+]sc1 < N=C1[C@@H]2NS[C@H]12
0.00, 1.45, 2.58

O=C(C=C(O)O)C(F)(F)F < O=C(O)[C@H]1O[C@@H]1C(F)(F)F < O=C1O[C@@H]1[C@H](O)C(F)(F)F < OC(O)=C1OC1C(F)(F)F
0.00, 0.76, 1.46, 2.48